Loss of isocyanic acid, calculated reaction energy (electronic energies, gas phase; products apart; closed-shell steps only; ±0.02 eV)

reaction energy in eV
- C=C(CN)OC#N → C#CCN.N=C=O: +0.24
- C=C(CN)OC#N → C=C=CN.N=C=O: +0.12
- C/C(=C/O)OC#N → C=C=CO.N=C=O: +0.36
- C=C(F)C(C)C(=N)O → C=C(F)CC.N=C=O: +0.15
- N#COC(=N)F → N#CF.N=C=O: -0.01
- C=C(F)C(C)C(=N)O → C/C=C(\C)F.N=C=O: +0.11
- NC1=CCCN1N=C=O → N=C=O.NC1=NCC=C1: -1.19